Computed reactions, easiest found (gas phase, no zero-point energy; reactants and products apart; closed-shell steps only)

product, barrier, reaction energy (eV)

N#C/C(Cl)=C\[SiH3]
N#CC1(Cl)C[SiH2]1	2.56 ± 0.02	0.43 ± 0.02

CSN1C=CO1
CS/N=C/C=O	0.15 ± 0.02	-2.63 ± 0.02
C=NSC.[C-]#[O+]	2.64 ± 0.02	-2.44 ± 0.02

CC[C@](Cl)(Br)[C@@](C)(F)NC
CCC(Cl)(Br)/C(C)=N/C.F	1.70 ± 0.03	0.43 ± 0.03
C=C(NC)C(Cl)(Br)CC.F	1.72 ± 0.03	0.63 ± 0.03
Br.C/C=C(\Cl)C(C)(F)NC	2.01 ± 0.03	0.64 ± 0.03
Br.C/C=C(/Cl)C(C)(F)NC	2.32 ± 0.03	0.84 ± 0.03
C/C=C(\Br)C(C)(F)NC.Cl	2.54 ± 0.03	0.58 ± 0.03
C/C=C(/Br)C(C)(F)NC.Cl	2.70 ± 0.03	0.73 ± 0.03
C=C(F)C(Cl)(Br)CC.CN	3.36 ± 0.03	1.19 ± 0.03
C.CCC(Cl)(Br)/C(F)=N/C	4.55 ± 0.03	0.65 ± 0.03

COCCC(N)C=S
COCC[C@H]1S[C@@H]1N	2.03 ± 0.02	-0.21 ± 0.02
COCCC([NH3+])[C-]=S	2.81 ± 0.02	2.76 ± 0.03
C=S.COC/C=C/N	3.00 ± 0.09	1.19 ± 0.02
CC(=S)C(N)CCO	4.47 ± 0.09	-0.52 ± 0.02

COC(=O)[C@H]1O[C@H]1C
C=CC(O)C(=O)OC	2.73 ± 0.01	-0.48 ± 0.01
CO/C(O)=C1\OC1C	3.31 ± 0.02	1.69 ± 0.01

C/C(C=S)=N/S.CC1=C(N2OO2)CC1N
C/C(C=S=O)=N/S.CC1=C(N=O)CC1N	0.59 ± 0.05	-3.41 ± 0.10
C=C1[C@H](N)C[C@]1(SC/C(C)=N\S)N1OO1	0.86 ± 0.05	-0.99 ± 0.05

C[C@H]1CPO[C@@]1(C)F
CC(=O)C(C)CPF	2.35 ± 0.03	0.14 ± 0.02
C=C(F)C(C)CPO	3.20 ± 0.02	0.94 ± 0.02
C[C@@H]1OPC[C@]1(C)F	3.47 ± 0.03	0.30 ± 0.02
C[C@@H](C=P)[C@@](C)(O)F	3.52 ± 0.02	1.24 ± 0.02
C/C(F)=C(\C)CPO	3.53 ± 0.02	0.75 ± 0.03

CO[C@H]1CC[C@@H]2C[C@@H]21
COC1CCC=C1C	3.08 ± 0.09	-0.38 ± 0.01
C=C1CCCC1OC	3.11 ± 0.09	-0.22 ± 0.01
COC1=CC(C)CC1	3.35 ± 0.01	-0.50 ± 0.01
COC1CC=CCC1	3.60 ± 0.01	-0.43 ± 0.01
C1=C2CC2CC1.CO	3.73 ± 0.01	2.41 ± 0.01